Lowest calculated barriers found (electronic energies, gas phase; relative to the pair in contact; products in contact; closed-shell steps only)

Reactions of C=C[O-].CC(=O)Oc1ccco1

| product | barrier (kcal/mol) | reaction energy (kcal/mol) | kind |
|---|---|---|---|
| C=COC(C)=O.[O-]c1ccco1 | 6.2 ± 0.5 | -11.0 ± 0.5 | substitution at carbon |
| CC(=O)O[C@]12C=C[C@H](C[C@H]1[O-])O2 | 30.7 ± 0.6 | 7.5 ± 0.5 | [4+2] cycloaddition |
| C=CO/C=C/C=C(\[O-])OC(C)=O | 37.0 ± 0.5 | -8.9 ± 0.5 |  |

Reactions of CC(C)(C)c1ccco1.[N-]=[N+]=[N-]

| product | barrier (kcal/mol) | reaction energy (kcal/mol) | kind |
|---|---|---|---|
| CC(C)(C)[C@]12N=N[N-][C@H]1C=CO2 | 36.5 ± 0.9 | 8.7 ± 0.8 | [3+2] cycloaddition |
| CC(C)(C)C1=C[C@H]2[N-]N=N[C@H]2O1 | 37.3 ± 0.9 | 10.0 ± 0.9 | [3+2] cycloaddition |
| CC(C)(C)C(/C=C\C=O)=N/N=[N-] | 56.5 ± 0.9 | 21.6 ± 0.8 |  |
| CC(C)(C)C1=NC1/C=C\[O-].N#N | 68.3 ± 0.9 | -10.2 ± 0.8 |  |
| CC(C)(C)N=[N+]=[N-].[c-]1ccco1 | 108.1 ± 0.9 | 58.5 ± 0.8 | substitution at carbon |

Reactions of Clc1ccc(-c2ccco2)cc1.[F-]

| product | barrier (kcal/mol) | reaction energy (kcal/mol) | kind |
|---|---|---|---|
| Fc1ccc(-c2ccco2)cc1.[Cl-] | 13.8 ± 0.9 | -31.1 ± 0.9 | substitution at carbon |
| [O-]/C=C\C=C(/F)c1ccc(Cl)cc1 | 38.6 ± 0.9 | -4.0 ± 0.9 |  |
| [CH-]=C(O/C=C/F)c1ccc(Cl)cc1 | 80.5 ± 0.9 | 62.9 ± 0.9 |  |

Reactions of O=Cc1ccc(C(F)(F)F)cc1.[CH2-]C#N

| product | barrier (kcal/mol) | reaction energy (kcal/mol) | kind |
|---|---|---|---|
| N#CCC1C=C(C(F)(F)F)C=C/C1=C/[O-] | 2.9 ± 1.1 | -21.0 ± 1.1 | addition |
| N#CCC1C=C(C=O)[CH-]C=C1C(F)(F)F | 8.8 ± 1.1 | -11.1 ± 1.1 | addition |

Reactions of O=[N+]([O-])c1ccc(-c2ccco2)cc1.[Br-]

| product | barrier (kcal/mol) | reaction energy (kcal/mol) | kind |
|---|---|---|---|
| O=Nc1ccc(-c2ccco2)cc1.[O-]Br | 69.3 ± 1.1 | 66.1 ± 1.1 | substitution at oxygen |

Reactions of C#CCc1ccco1.C[S-]

| product | barrier (kcal/mol) | reaction energy (kcal/mol) | kind |
|---|---|---|---|
| [CH-]=C(Cc1ccco1)SC | 14.9 ± 0.7 | 9.8 ± 0.7 | addition |
| C#CC/[C-]=C/C(C=O)SC | 74.6 ± 2.1 | 35.7 ± 0.7 |  |
| C#CCC(=[CH-])O/C=C/SC | 83.9 ± 0.7 | 56.0 ± 0.7 |  |

Reactions of CN(C)C=O.[Br-]

| product | barrier (kcal/mol) | reaction energy (kcal/mol) | kind |
|---|---|---|---|
| C/N=C\[O-].CBr | 47.8 ± 0.4 | 42.8 ± 0.5 | substitution at carbon |
| C/N=C/[O-].CBr | 48.9 ± 0.4 | 42.5 ± 0.5 | substitution at carbon |

Reactions of C=O.C=[O+]C

| product | barrier (kcal/mol) | reaction energy (kcal/mol) | kind |
|---|---|---|---|
| C=[O+]CCO | 68.5 ± 0.3 | -13.9 ± 0.2 | addition |

Reactions of O=CF.O=[N+]=O

| product | barrier (kcal/mol) | reaction energy (kcal/mol) | kind |
|---|---|---|---|
| N#[O+].[O-]/[O+]=C\F | 52.0 ± 0.6 | 44.4 ± 0.4 | substitution at oxygen |
| N#[O+].O=C(O)F | 52.7 ± 0.5 | -57.8 ± 0.4 |  |

Reactions of Oc1ccco1.[Cl-]

| product | barrier (kcal/mol) | reaction energy (kcal/mol) | kind |
|---|---|---|---|
| O=C1CC=CO1.[Cl-] | 25.7 ± 0.5 | 1.3 ± 0.5 | hydrogen shift, carried by another molecule |
| [O-]/C(O)=C\C=C\Cl | 54.6 ± 0.5 | 24.6 ± 0.5 |  |
| C=C=CC(=O)O.[Cl-] | 71.8 ± 0.5 | 26.7 ± 0.6 |  |
| [O-]/C(Cl)=C\C=C/O | 73.2 ± 0.5 | 20.1 ± 0.5 |  |

Reactions of CCC=O.[Br-]

| product | barrier (kcal/mol) | reaction energy (kcal/mol) | kind |
|---|---|---|---|
| C=C[O-].CBr | 86.0 ± 0.3 | 50.8 ± 0.4 | substitution at carbon |

Reactions of C[C+](C)C.O=C(O)c1ccco1

| product | barrier (kcal/mol) | reaction energy (kcal/mol) | kind |
|---|---|---|---|
| CC(C)(C)C1C=C[O+]=C1C(=O)O | 4.1 ± 0.5 | -0.7 ± 0.5 | addition |